Computed barriers for different R in [R]C(=C)C with formic acid (addition) (gas phase, electronic energies; relative to separate molecules; lowest routes found; machine-learned potential, ±2 kJ/mol)

R = cyanomethyl: C=C(C)CC#N.O=CO → CC(C)(CC#N)OC=O

| R | barrier relative to R = H (kJ/mol) | reaction energy (kJ/mol) |
|---|---|---|
| hydroxy | -43 | -87 |
| aminomethyl | -18 | -73 |
| mercapto | -11 | -67 |
| propargyl | -7 | -73 |
| 4-fluorophenyl | -5 | -58 |
| methoxymethyl | -2 | -71 |
| H | 0 | -80 |
| cyanomethyl | 1 | -71 |
| trifluoromethyl | 20 | -64 |
(R = H: 134 kJ/mol)